Computed reactions, easiest found (gas phase, electronic energies; reactants and products apart; closed-shell steps only; machine-learned potential)

reaction, reaction energy, barrier (kJ/mol)
BC[C@H]1C[C@@H](CO)C1 -> B/C=C\CC(C)CO | -34 ± 2 | 306 ± 2
BC[C@H]1C[C@@H](CO)C1 -> B/C=C/CC(C)CO | -42 ± 2 | 307 ± 2
BC[C@H]1C[C@@H](CO)C1 -> BCC1CCC1.C=O | 85 ± 2 | 390 ± 2
COC1CN=NC(=O)O1 -> C=NN=C=O.COC=O | 5 ± 3 | 163 ± 3
COC1CN=NC(=O)O1 -> COC(=O)/N=N\CC=O | 19 ± 3 | 199 ± 3
COC1CN=NC(=O)O1 -> COC(=O)CNN=C=O | -73 ± 3 | 235 ± 3
COC1CN=NC(=O)O1 -> COC(=O)C/N=N\C=O | 1 ± 3 | 252 ± 3
COC1CN=NC(=O)O1 -> COC(O)/C=N\N=C=O | 5 ± 3 | 275 ± 3
C=C1C2OCP1S2 -> C=C=COCP=S | 110 ± 2 | 162 ± 2
C=C1C2OCP1S2 -> CC1=CSP1C=O | -29 ± 2 | 277 ± 3
C/C=C(\C)SN.FC1=CCCO1 -> C=C(SN)[C@@H](C)[C@]1(F)CCCO1 | -132 ± 4 | 164 ± 4
C=C(C(C)C)C(C)(Cl)CC -> C=C(/C(C)=C/C)C(C)C.Cl | 71 ± 3 | 209 ± 3
C=C(C(C)C)C(C)(Cl)CC -> C=C(/C(C)=C\C)C(C)C.Cl | 74 ± 3 | 213 ± 3
C=C(C(C)C)C(C)(Cl)CC -> CC(C)[C@@]1(C)CC[C@]1(C)Cl | 1 ± 3 | 300 ± 9
C=C(C(C)C)C(C)(Cl)CC -> CC(C)[C@@]1(C)[C@@H](C)[C@@]1(C)Cl | 27 ± 3 | 324 ± 9
COC(C)(F)CCCO -> C=C(CCCO)OC.F | 86 ± 3 | 211 ± 3
COC(C)(F)CCCO -> CO/C(C)=C\CCO.F | 98 ± 3 | 219 ± 3
COC(C)(F)CCCO -> C=CCC(C)(F)OC.O | 55 ± 3 | 309 ± 3
COC(C)(F)CCCO -> C=C(F)CCCO.CO | 117 ± 3 | 317 ± 3
COC(C)(F)CCCO -> C=O.CCC(C)(F)OC | 84 ± 3 | 393 ± 3